Calculated reaction path (gas phase, no zero-point energy; machine-learned potential, ±0.5 kcal/mol)

NC1=C(NO)CC1 → N=C1CCC1=N.O (loss of water)

Start (Å)
N 2.011 0.105 -0.072
C 0.683 -0.290 -0.208
C -0.513 0.160 0.203
N -0.974 1.247 0.969
O 0.067 2.236 1.030
C -1.282 -1.030 -0.306
C 0.111 -1.558 -0.788
H 2.093 1.088 0.131
H 2.573 -0.143 -0.871
H -1.737 1.709 0.483
H 0.172 2.362 1.976
H -1.750 -1.652 0.456
H -1.997 -0.836 -1.107
H 0.427 -2.480 -0.299
H 0.205 -1.670 -1.870

Saddle point (Å), 23.7 kcal/mol above the start
N 1.723 0.024 0.512
C 0.534 -0.540 0.471
C -0.657 0.200 0.437
N -0.721 1.472 0.719
O 0.834 2.379 -0.348
C -1.343 -0.901 -0.387
C -0.072 -1.783 -0.136
H 1.644 1.071 0.343
H 2.531 -0.485 0.198
H -1.516 1.926 0.272
H 0.771 3.073 0.315
H -2.280 -1.282 0.011
H -1.459 -0.644 -1.440
H -0.223 -2.603 0.562
H 0.427 -2.146 -1.032

Product (Å), -35.7 kcal/mol from the start
N 1.781 -0.165 0.332
C 0.593 -0.506 0.067
C -0.682 0.290 -0.001
N -0.911 1.521 0.169
O 1.776 2.861 0.685
C -1.481 -0.970 -0.344
C -0.159 -1.790 -0.291
H 2.086 1.951 0.650
H 2.412 -0.966 0.295
H -1.901 1.731 0.046
H 0.829 2.747 0.552
H -2.213 -1.239 0.414
H -1.962 -0.934 -1.318
H -0.122 -2.552 0.483
H 0.148 -2.221 -1.242

Bond lengths, start to saddle to product (Å; atoms in order): N1–H8 1.01, 1.06, 2.16; N4–O5 1.44, 2.09, 3.05; O5–H8 2.50, 1.69, 0.96